[1,4] shift of a group: 7 computed examples (gas phase, electronic energies; closed-shell steps only)

reaction energy, barrier in kcal/mol
- CC(=O)CC#[N+][O-] → C=C=NOC(C)=O: +0.9 ± 0.5, 65.7 ± 0.5
- CN(CF)NB1CN1 → C=[N+](C)N[B-]1(F)CN1: -6.8 ± 0.6, 24.0 ± 0.6
- O=C(O)CC#[N+][O-] → C=C=NOC(=O)O: +7.7 ± 0.5, 74.2 ± 0.5
- [O-][N+]#CC1CC1 → C1=CCCON=1: +20.8 ± 0.4, 64.5 ± 0.6
- C=CCO/C(C)=C\S → C=CC[SH+]/C=C(/C)[O-]: +14.7 ± 0.6, 40.2 ± 2.1
- CS(=O)COC=C1C=CC(=[NH2+])C=C1 → CC(OC[S+]=O)c1ccc(N)cc1: +28.2 ± 2.2, 66.8 ± 2.2
- NCC#[N+][O-] → N#CC[NH2+][O-]: +8.9 ± 0.3, 68.1 ± 0.5